[1,3] hydrogen shift, calculated reaction energy (gas phase, electronic energies; closed-shell steps only; from a machine-learned potential, ±0.02 eV)

(reaction energy; eV)
CCC(=O)C(=O)C(C)C=O>>CCC(=O)C(=O)/C(C)=C\O  -0.04
FC1CCOCC1=S>>FC1CCOC=C1S  -0.27
C#CNBN>>C#C/N=[BH-]/[NH3+]  1.69
N/C=C(\S)OCN>>N/C=C(\[S-])[OH+]CN  1.42
C=C(N)OC(C)(CC)[SiH2]C>>CCC(C)(OC(C)=N)[SiH2]C  -0.74
CC1=C(O)NC(N)[SiH2]1>>C[C@@H]1[SiH2][C@@H](N)NC1=O  -0.78
O=C[C@@H]1CC[C@@H]1CCl>>O/C=C1/CCC1CCl  0.33
NC1=C(Br)COCO1>>N=C1OCOCC1Br  -0.11